Lowest calculated barriers found (electronic energies, gas phase; products apart, ions in contact; closed-shell steps only)

Reactions of C#CC(OC)C(N)=C=O
1. C=C=CC(N)=C=O.C=O; activation energy 46 ± 1 kcal/mol; ΔE 7 ± 1 kcal/mol
2. COC=C=COC#CN; activation energy 58 ± 1 kcal/mol; ΔE 37 ± 1 kcal/mol

Reactions of C=C/C=C/C1(C)CO1
1. C[C@]1([C@H]2C=CC2)CO1; activation energy 45 ± 1 kcal/mol; ΔE 12 ± 1 kcal/mol
2. C=C/C=C/C(C)C=O; activation energy 47 ± 2 kcal/mol; ΔE -18 ± 1 kcal/mol
3. C=C/C=C/C(=C)CO; activation energy 57 ± 1 kcal/mol; ΔE -11 ± 1 kcal/mol
4. C=CC=C=C(C)CO; activation energy 70 ± 1 kcal/mol; ΔE 3 ± 1 kcal/mol
5. C/C=C\[C@H]1[C@H]2O[C@@]12C; activation energy 86 ± 1 kcal/mol; ΔE 35 ± 1 kcal/mol

Reactions of CON1CC=NC1(C)CN
1. CC1(CN)N=CC=N1.CO; activation energy 52 ± 1 kcal/mol; ΔE -26 ± 1 kcal/mol
2. C=N.CON1CCN=C1C; activation energy 53 ± 1 kcal/mol; ΔE 17 ± 1 kcal/mol
3. CON1C[C@H]2NC[C@]1(C)N2; activation energy 58 ± 1 kcal/mol; ΔE 0 ± 1 kcal/mol
4. C.COn1ccnc1CN; activation energy 73 ± 1 kcal/mol; ΔE 1 ± 1 kcal/mol

Reactions of COC1=CC(C)O1
1. C/C=C/C(=O)OC; activation energy 20 ± 1 kcal/mol; ΔE -41 ± 1 kcal/mol
2. C#COC.CC=O; activation energy 70 ± 1 kcal/mol; ΔE 32 ± 1 kcal/mol

Reactions of CCSN(N)CO
1. CC[S-].[NH2+]=NCO; activation energy 50 ± 2 kcal/mol; ΔE 28 ± 1 kcal/mol
2. C=O.CCSNN; activation energy 51 ± 1 kcal/mol; ΔE 20 ± 1 kcal/mol

Reactions of CCC(O)(C=O)OO
1. CCC(=O)O.O=CO; activation energy 41 ± 2 kcal/mol; ΔE -80 ± 1 kcal/mol
2. CC[C@]1(O)OO[C@H]1O; activation energy 46 ± 1 kcal/mol; ΔE 6 ± 1 kcal/mol
3. CCC(=O)C=O.OO; activation energy 54 ± 1 kcal/mol; ΔE 18 ± 1 kcal/mol
4. C/C=C(\O)C=O.OO; activation energy 66 ± 1 kcal/mol; ΔE 17 ± 1 kcal/mol

Reactions of NCCSCC(Cl)C=O
1. O=CNCCSCCCl; activation energy 64 ± 1 kcal/mol; ΔE -17 ± 1 kcal/mol
2. C=CSCC(Cl)C=O.N; activation energy 65 ± 1 kcal/mol; ΔE 14 ± 1 kcal/mol
3. C=CN.O=CC(Cl)CS; activation energy 76 ± 1 kcal/mol; ΔE 18 ± 1 kcal/mol
4. NC[C@H]1SC[C@H](Cl)[C@@H]1O; activation energy 77 ± 1 kcal/mol; ΔE -15 ± 1 kcal/mol

Reactions of NNC(Cl)C(O)=S
1. NNC(Cl)C(=O)S; activation energy 31 ± 1 kcal/mol; ΔE -2 ± 1 kcal/mol
2. Cl.N/N=C\C(O)=S; activation energy 32 ± 1 kcal/mol; ΔE 4 ± 1 kcal/mol
3. N=N.O/C(S)=C\Cl; activation energy 44 ± 1 kcal/mol; ΔE 35 ± 1 kcal/mol
4. O[C@]1(S)NN[C@@H]1Cl; activation energy 52 ± 1 kcal/mol; ΔE 24 ± 1 kcal/mol